Easiest reactions found, calculated (gas phase, electronic energies)

**CN(C)C[C@@H](N=O)[C@@H]1CO1**
- C[N+](C)=C[C@@H](N[O-])[C@@H]1CO1: reaction energy 20.2 ± 0.7 kcal/mol, activation energy 42.7 ± 0.7 kcal/mol  ([1,3] hydrogen shift)
- CN(C)C/C(=C/CO)N=O: reaction energy -14.6 ± 0.7 kcal/mol, activation energy 54.7 ± 0.7 kcal/mol
- CN(C)C/C(=N\O)C1CO1: reaction energy -18.7 ± 0.7 kcal/mol, activation energy 61.2 ± 0.8 kcal/mol  ([1,3] hydrogen shift)
- CC(=O)C(CN(C)C)N=O: reaction energy -27.3 ± 0.7 kcal/mol, activation energy 65.1 ± 2.2 kcal/mol